Lowest calculated barriers found (gas phase, electronic energies; products apart, ions in contact; closed-shell steps only)

reaction, barrier, reaction energy (kcal/mol)
CS(=O)(=O)COc1ccccc1>>C=S(=O)(O)COc1ccccc1,64.2 ± 0.8,+46.8 ± 0.8
CS(=O)(=O)COc1ccccc1>>C=S(C)(=O)OC1C=CC=CC1=O,90.6 ± 2.2,+60.0 ± 0.8
CC(=O)[C@](C)(CF)[C@H]1CS1>>C=C(S)C(C)(CF)C(C)=O,61.4 ± 2.1,+4.5 ± 0.7
CC(=O)[C@](C)(CF)[C@H]1CS1>>C=C(O)[C@](C)(CF)[C@H]1CS1,70.2 ± 0.7,+12.4 ± 0.7
CC(=O)[C@](C)(CF)[C@H]1CS1>>CC(=O)C(C)(CF)C1[CH-][SH+]1,72.3 ± 0.7,+61.4 ± 0.7
CC(=O)[C@](C)(CF)[C@H]1CS1>>CC(=O)C(C)(CF)CC=S,73.3 ± 2.1,+2.5 ± 0.7
CC(=O)[C@](C)(CF)[C@H]1CS1>>C/C(O)=C(/C)CF.C1=CS1,81.4 ± 0.7,+69.1 ± 0.7
NCC1(Cl)NCON1>>Cl.NCC1=NOCN1,6.0 ± 0.6,+3.3 ± 0.6
NCC1(Cl)NCON1>>C=NC(Cl)(CN)NO,68.6 ± 0.6,+8.7 ± 0.6
NCC1(Cl)NCON1>>N/C=C(/Cl)NCON,71.6 ± 0.6,+15.5 ± 0.6
CC(=N)N=C1SC(C)(N)S1>>CC(=N)N=C=S.CC(N)=S,26.8 ± 0.7,+4.8 ± 0.8
C=C(C)/C(C)=C1/CON1S>>C=C(C)C(C)=C=NS.C=O,23.4 ± 2.2,-20.8 ± 0.7
C=C(C)/C(C)=C1/CON1S>>C=C(C)/C(C)=C(/CO)N=S,36.4 ± 0.7,-33.1 ± 2.1
COC(C(C)=S)=C(C)C>>C=C(C)/C(OC)=C(/C)S,26.4 ± 0.6,+3.7 ± 0.6
COC(C(C)=S)=C(C)C>>C=C(C)[C@]1(OC)S[C@H]1C,54.9 ± 0.6,-0.8 ± 0.6
COC(C(C)=S)=C(C)C>>C=C(S)C(OC)=C(C)C,56.6 ± 0.6,+2.6 ± 0.6
C[C@]12C[C@H]1CCC2=C=O>>CC1=C(C)C(=C=O)CC1,57.6 ± 0.4,-15.4 ± 0.4
C[C@]12C[C@H]1CCC2=C=O>>C=C1CCC(=C=O)C1C,58.0 ± 0.4,-7.0 ± 0.4
C[C@]12C[C@H]1CCC2=C=O>>CC1(C)C=CCC1=C=O,75.7 ± 0.4,-9.8 ± 0.4
C[C@]12C[C@H]1CCC2=C=O>>CC1=C2CCC1CC2=O,82.0 ± 2.0,+49.4 ± 2.1
COC1=CCCCC(C)C1=O>>C=CC/C=C(OC)\C(O)=C\C,65.7 ± 0.4,+26.5 ± 0.4
COC1=CCCCC(C)C1=O>>CO[C@]12CCCC[C@H](C1)C2=O,66.9 ± 2.1,+3.6 ± 0.5
COC1=CCCCC(C)C1=O>>COC1=CCCCC(C)=C1O,71.5 ± 0.5,+6.1 ± 0.4
COC1=CCCCC(C)C1=O>>C/C=C/CC/C=C(\C=O)OC,80.3 ± 0.5,+22.6 ± 0.4
COC1=CCCCC(C)C1=O>>CC1CCCCC2=C1OCO2,80.7 ± 2.1,-2.2 ± 0.5
CNC(=C=NS)CP>>C/[NH+]=C(\C#N)CP.[SH-],22.1 ± 2.1,+19.6 ± 2.1
CNC(=C=NS)CP>>C=P.CNC#CNS,52.4 ± 0.6,+43.2 ± 0.6
O=[N+]([O-])C1=C[C@H]2CC[C@@H]1C2>>O=NOC1=C[C@H]2CC[C@@H]1C2,59.9 ± 0.7,+1.9 ± 0.7
O=[N+]([O-])C1=C[C@H]2CC[C@@H]1C2>>[O-]/[N+](O)=C1\[C@H]2[C@H]3CC[C@@H]1[C@H]32,96.5 ± 2.1,+34.0 ± 0.7
CC(C)(C)/[O+]=C\C1=CCC1>>C=CC(=C)/C=[O+]\C(C)(C)C,32.5 ± 0.4,+0.5 ± 0.4
C=C[C@]1(C)O[C@]1(O)F>>C=CC(C)(F)C(=O)O,35.4 ± 0.6,-27.6 ± 0.6
C=C[C@]1(C)O[C@]1(O)F>>C=CC(C)(O)C(=O)F,38.0 ± 0.6,-23.6 ± 0.6
C=C[C@]1(C)O[C@]1(O)F>>C=CC1(C)OC1=O.F,42.2 ± 0.6,+7.5 ± 0.6
C=C[C@]1(C)O[C@]1(O)F>>C/C(=C/CF)C(=O)O,47.5 ± 0.6,-29.9 ± 0.6
C=C[C@]1(C)O[C@]1(O)F>>C=CC(=C)C(O)(O)F,47.8 ± 0.6,-13.5 ± 0.6
C=C[C@]1(C)O[C@]1(O)F>>C=CC(C)OC(=O)F,62.7 ± 0.6,-26.9 ± 0.6